Calculated relative energies of isomers, kcal/mol (electronic energies, gas phase; best shapes found)

CCC(=C=O)CC=O < CCC(=C=O)/C=C/O < CC=C=C(O)/C=C\O < CCC1=C(O)C1C=O < C/C=C1/[C@@H]2[C@H](O)[C@]12O < CCC1=C(O)C/1=C\O
0.0, 6.8 ± 0.3, 20.2 ± 0.3, 33.3 ± 0.3, 47.6 ± 0.3, 50.5 ± 0.3

C=C1C(=S)CCCC1(N)C=O < C=CCC(=S)/C(C)=C(/N)C=O < C=CC(=S)CCCC(=N)C=O < C=C(C(=N)C=O)C(=S)CCC < C=C=C(S)CCCC(=N)C=O
0.0, 11.3 ± 0.8, 13.9 ± 0.8, 14.5 ± 0.8, 31.3 ± 0.8

COC(=O)C(C)N=C=O < COC(=O)C1CC(=O)N1 < COC(=O)C(N)C=C=O < COC(=O)C1CC(O)=N1 < COC(=O)C1C=C(O)N1 < CO/C(O)=C1/CC(=O)N1 < C=C([O-])/[NH+]=C/C(=O)OC < CO[C@@]1(O)[C@H]2CC(=O)N21
0.0, 9.4 ± 0.6, 24.9 ± 0.6, 25.1 ± 0.6, 39.5 ± 0.6, 39.8 ± 0.7, 43.4 ± 0.6, 54.5 ± 0.6

OC1C=NC=C(C=S)S1 < O[C@@H]1CN=C[C@]12SC2=S < OC1CN=CC(=C=S)S1 < C=NCC(=C=S)SC=O < O=CC/N=C\C(S)=C=S < O=CC/N=C\C(=S)C=S < O=CCN/C=C(\[S-])C#[S+]
0.0, 4.4 ± 0.6, 8.0 ± 0.6, 19.1 ± 0.7, 22.1 ± 0.7, 23.0 ± 0.6, 23.3 ± 0.7

N=CC(C=O)C(=O)F < O=C[C@@H]1C(=O)N[C@@H]1F < O=C=CC(F)NC=O < O=C1NC(F)/C1=C/O < O=C[C@@H]1C(O)=N[C@@H]1F < O=C=[NH+]C(F)/C=C\[O-]
0.0, 0.8 ± 0.6, 1.3 ± 0.6, 4.4 ± 0.6, 17.0 ± 0.6, 57.8 ± 2.1

CNCN1CC1 < CCN1CN1C < CN(C)N1CC1
0.0, 10.2 ± 0.4, 17.6 ± 0.4